Loss of methylamine, calculated reaction energy (electronic energies, gas phase; products apart; closed-shell steps only; machine-learned potential, ±2 kJ/mol)

(reaction energy; kJ/mol)
- CNN(C)C(N)F → C=NC(N)F.CN: 2
- NCCC1=CN1 → C=C1C=N1.CN: 21
- C=NC(=O)C(O)NC → C=NC(=O)C=O.CN: 89
- NCC(O)CCCl → CN.O=CCCCl: 81
- CCC(NC)/C(C)=C(\O)F → CC/C=C(/C)C(=O)F.CN: 8